Lowest calculated barriers found (electronic energies, gas phase; relative to separate molecules; machine-learned potential)

reactant: CC1=C(O)NN1
product: CC(=N)C(=N)O
barrier: 102 ± 2 kJ/mol
reaction energy: -242 ± 2 kJ/mol

reactant: CC1=C(O)NN1
product: CC1[N-][NH+]=C1O
barrier: 199 ± 2 kJ/mol
reaction energy: 86 ± 2 kJ/mol

reactant: CC1=C(O)NN1
product: CC(=C=O)NN
barrier: 252 ± 2 kJ/mol
reaction energy: -34 ± 2 kJ/mol

reactant: CC1=C(O)NN1
product: CC1NNC1=O
barrier: 255 ± 2 kJ/mol
reaction energy: -115 ± 2 kJ/mol

reactant: COC(O)Cl.O=C1CC(=S)S1
product: COC(Cl)OC(=S)CC(=O)S
barrier: 186 ± 3 kJ/mol
reaction energy: -40 ± 3 kJ/mol

reactant: C/C=C\P(N)C(=N)C(=O)F
product: CC1C=P(N)=C(C(=O)F)N1
barrier: 184 ± 9 kJ/mol
reaction energy: 108 ± 9 kJ/mol

reactant: C/C=C\P(N)C(=N)C(=O)F
product: CCC1N=C(C(=O)F)P1N
barrier: 350 ± 3 kJ/mol
reaction energy: 11 ± 3 kJ/mol

reactant: C/C=C\P(N)C(=N)C(=O)F
product: CCC1NP1C(=N)C(=O)F
barrier: 368 ± 3 kJ/mol
reaction energy: 48 ± 3 kJ/mol

reactant: CC1=C(N)C(C)(O)C=C1
product: CC1=CC=C(O)C1(C)N
barrier: 196 ± 3 kJ/mol
reaction energy: 3 ± 3 kJ/mol

reactant: CC1=C(N)C(C)(O)C=C1
product: CC1=CC(C)C(O)=C1N
barrier: 197 ± 3 kJ/mol
reaction energy: -5 ± 3 kJ/mol

reactant: CC1=C(N)C(C)(O)C=C1
product: CC1=CC(O)C(C)=C1N
barrier: 227 ± 3 kJ/mol
reaction energy: 3 ± 3 kJ/mol

reactant: CC1=C(N)C(C)(O)C=C1
product: CC1=C[C@@H]2O[C@]2(C)[C@H]1N
barrier: 297 ± 3 kJ/mol
reaction energy: 69 ± 3 kJ/mol

reactant: CC1=C(N)C(C)(O)C=C1
product: CC1=C[C@@H]2C[C@]2(O)[C@H]1N
barrier: 308 ± 3 kJ/mol
reaction energy: 56 ± 3 kJ/mol

reactant: CC1=C(N)C(C)(O)C=C1
product: CC1=CCC(C)(O)C1=N
barrier: 358 ± 3 kJ/mol
reaction energy: -33 ± 3 kJ/mol